Calculated barriers (gas phase, electronic energies; relative to separate molecules; closed-shell steps only; from a machine-learned potential)

CC[N:1]1C=[N:2]1.C[C@@H]1CC[C@@H]1[PH2:3] → CC[NH+:1]1[CH-][N:2]1[PH:3]C1CCC1C (addition): broken P3–H4; formed N1–H4, N2–P3; barrier 158 ± 3 kJ/mol

CN(N)[SiH3:3].FC1N2N[CH:2]=[C:1]12 → CN(N)[SiH2:3][C@:1]12[C@@H](F)N1N[CH2:2]2 (addition): broken Si3–H4; formed C1–Si3, C2–H4; barrier 79 ± 3 kJ/mol

C[C@H](F)C[CH2:1][C@H:2](C)[O:3]CF → CC(F)C/[CH:1]=[CH:2]/C.FC[OH:3] (fragmentation): broken C1–H4, C2–O3; formed O3–H4; barrier 291 ± 3 kJ/mol

C[C@H](F)CC[C@H:1](C)[O:2][CH2:3]F → CC(F)CC[CH2:1]C.F[CH:3]=[O:2] (fragmentation): broken C1–O2, C3–H4; formed C1–H4; barrier 380 ± 9 kJ/mol